[R]C=CC=CC=C ([1,5] hydrogen shift): calculated barriers against R (electronic energies, gas phase; lowest routes found; from a machine-learned potential)

R = amino: C=C/C=C\C=C/N → C/C=C\C=C=CN

barrier, eV
C=C/C=C\C=C/S → C/C=C\C=C=CS: 1.90 ± 0.02
C=C/C=C\C=C/SC → C/C=C\C=C=CSC: 1.92 ± 0.02
C=C/C=C\C=C/C(F)(F)F → C/C=C\C=C=CC(F)(F)F: 1.80 ± 0.03
C=C/C=C\C=C/O → C/C=C\C=C=CO: 1.98 ± 0.01
C=C/C=C\C=C/N → C/C=C\C=C=CN: 1.99 ± 0.02